Calculated reactions and barriers (gas phase, electronic energies; reactants and products apart; ±0.6 kcal/mol)

OO[C:1](CC1CO1)=[O:2].[NH3:3]>>OO[C@@:1](C[C@@H]1CO1)([OH:2])[NH2:3]
broken N3-H4; formed C1-N3, O2-H4
ΔE = -1 kcal/mol, barrier 38 kcal/mol

O=[C:1](CC1CO1)[O:2]O.[NH3:3]>>O=[C:1](CC1CO1)[NH2:3].O[OH:2]
broken C1-O2, N3-H4; formed C1-N3, O2-H4
ΔE = 1 kcal/mol, barrier 39 kcal/mol

O=[C:2](OO)[CH2:1]C1CO1.[NH3:3]>>C1OC1[CH3:1].O=[C:2](OO)[NH2:3]
broken C1-C2, N3-H4; formed C1-H4, C2-N3
ΔE = -5 kcal/mol, barrier 84 kcal/mol